[1,3] hydrogen shift, calculated barrier and reaction energy (gas phase, electronic energies; closed-shell steps only; ±0.6 kcal/mol)

(barrier, reaction energy; kcal/mol)
CC[C@@](C)(S)[C@@H](N)CBr>>CC[C@@](C)(S)[C@@H]([NH3+])[CH-]Br  66.0  59.5
CC(=S)C(C)=C=CC=O>>C=C(/C=C\C=O)C(C)=S  66.3  -6.2
Nc1noc(Cl)n1>>N=c1[n-]oc(Cl)[nH+]1  69.2  37.5
OC1(CF)OCN=C1CS>>OC1(CF)OCN/C1=C/S  73.9  9.8
CC(NN)OCC=O>>CC(NN)O/C=C/O  74.3  10.3
CC1(N)C=CCN1C=N>>CC1([NH3+])[C-]=CCN1C=N  77.2  60.3